Calculated reaction energies (gas phase, electronic energies; reactants and products apart; closed-shell steps only; machine-learned potential, ±0.6 kcal/mol)

From C1=NCON=C1.CC=C=C(C)N
→ C/C=C(\C(C)=N)C1C=NCON1: ΔE -31 kcal/mol
→ C/C=C/C(C)=N.C1=CNOC=N1: ΔE -14 kcal/mol
→ CC#C[C@@](C)(N)[C@@H]1C=NCON1: ΔE -15 kcal/mol
→ CC=C=C(C)NC1C=NOCN1: ΔE -16 kcal/mol

From CC(C)[C@@H](Br)[C@@H](O)CS
→ CC(C)C(Br)C(=O)CS.[H][H]: ΔE +24 kcal/mol
→ CC(C)/C(Br)=C/CS.O: ΔE +13 kcal/mol
→ C=C(O)C(Br)C(C)C.S: ΔE +18 kcal/mol
→ CC(C)C(Br)CC=O.S: ΔE +13 kcal/mol
→ CC(C)C(Br)C=O.CS: ΔE +17 kcal/mol
→ CC(C)CBr.O=CCS: ΔE +17 kcal/mol
→ C=S.CC(C)C(Br)CO: ΔE +29 kcal/mol